Loss of methane: 15 computed examples (gas phase, electronic energies; products apart, ions in contact; closed-shell steps only; machine-learned potential)

(barrier, reaction energy; kcal/mol)
CNCC(C)N(C)C(C)=N>>C.CN/C=C/N(C)C(C)=N  90.9 ± 2.1  16.1 ± 0.7
COC([SiH3])=S>>C.O=C1[SiH2]S1  70.2 ± 2.1  -6.4 ± 0.3
CC1(O)CC=CN=C=C1Cl>>C.O=C1CC=CN=C=C1Cl  87.4 ± 0.7  20.7 ± 0.7
CCOC(C)(O)PO>>C.CCOC(=O)PO  80.7 ± 0.6  -5.7 ± 0.6
C/C=C(\C)CNCOC>>C.C/C=C(\C)CNC=O  89.9 ± 2.1  -18.4 ± 0.6
CN[C@@](C)(F)/C(Cl)=N\[C@@H](C)Cl>>C.C/N=C(F)/C(Cl)=N\C(C)Cl  107.8 ± 0.8  17.1 ± 0.8
CN=C=C(C)C(C)(C)O>>C.CN=C=C(C)C(C)=O  85.4 ± 0.6  1.9 ± 0.6
CC([O-])(O)CCC#N>>C.N#CCCC(=O)[O-]  42.5 ± 0.6  -22.4 ± 0.6
CC([O-])(O)CCCl>>C.O=C([O-])CCCl  40.9 ± 0.5  -23.9 ± 0.5
C#CCCC(C)([O-])O>>C.C#CCCC(=O)[O-]  38.1 ± 0.3  -23.2 ± 0.3
CCC1=C(C(C)=N)CC1>>C.CCC1=C(C#N)CC1  102.4 ± 0.7  5.2 ± 0.6
CC1(C)NCCCN1>>C.CC1=[NH+][CH-]CCN1  76.6 ± 0.6  48.0 ± 0.6
CC(S)(S)N=C=O>>C.O=C=NC(=S)S  81.5 ± 0.5  8.0 ± 0.5
C/C(O)=C(C=N)\C=N\O>>C.N=CC(=C=O)/C=N/O  98.2 ± 0.7  26.9 ± 0.6
CO[C@@H]1O[C@H](F)CC[C@@H]1C>>C.CO[C@H]1C=CC[C@@H](F)O1  98.4 ± 2.1  23.9 ± 0.7